Computed reactions and barriers (gas phase, electronic energies; reactants and products apart; closed-shell steps only)

CCC(C)[CH2:1][CH2:2][OH:3]>>CCC(C)[CH:1]=[CH2:2].[OH2:3]
broken C1–H4, C2–O3; formed O3–H4
barrier 299 ± 1 kJ/mol; ΔE = 45 ± 1 kJ/mol

CCC(C)[CH2:1][CH2:2][OH:3]>>CCC(C)[CH3:1].[CH2:2]=[O:3]
broken C1–C2, O3–H4; formed C1–H4
barrier 389 ± 1 kJ/mol; ΔE = 73 ± 1 kJ/mol

CC(C[CH3:1])C[CH2:2][OH:3]>>CC1C[CH2:1][CH2:2]C1.[OH2:3]
broken C1–H4, C2–O3; formed C1–C2, O3–H4
barrier 422 ± 1 kJ/mol; ΔE = -18 ± 1 kJ/mol

CCCO[C:1]1([O:2]C)[BH:3][CH2:4]1>>CCCO[C:1]([BH:3][O:2]C)=[CH2:4]
broken C1–O2, B3–C4; formed O2–B3
barrier 20 ± 3 kJ/mol; ΔE = -276 ± 3 kJ/mol

CO[C:2]1(OCC[CH3:1])C[BH:3]1>>CO[CH:2]1C[BH:3][CH2:1]CCO1
broken C1–H4, C2–B3; formed C1–B3, C2–H4
barrier 80 ± 3 kJ/mol; ΔE = -184 ± 3 kJ/mol

CCCO[C:1]1(OC)[BH:2][CH2:3]1>>CCCO/[C:1](OC)=[CH:3]\[BH2:2]
broken C1–B2, C3–H4; formed B2–H4
barrier 176 ± 3 kJ/mol; ΔE = -132 ± 3 kJ/mol

CCCO[C:1]1([O:2]C)B[CH2:3]1>>CCCO[C:1]1=[CH:3]B1.C[OH:2]
broken C1–O2, C3–H4; formed O2–H4
barrier 202 ± 3 kJ/mol; ΔE = -25 ± 3 kJ/mol

CCC[O:1][C:2]1(OC)B[CH2:3]1>>CCC[OH:1].CO[C:2]1=[CH:3]B1
broken O1–C2, C3–H4; formed O1–H4
barrier 206 ± 3 kJ/mol; ΔE = -24 ± 3 kJ/mol

C[O:5][O:4]N=[CH2:3].O=[C:1]=[CH:2]CCCl>>C[O:5][C:1](=O)[CH:2](CCCl)[CH2:3]N=[O:4]
broken O4–O5; formed C1–O5, C2–C3
barrier 91 ± 3 kJ/mol; ΔE = -373 ± 3 kJ/mol

C[O:5][O:4]N=[CH2:3].ClCCC=[C:2]=[O:1]>>C[O:5]/[C:2](=C\CCCl)[O:1][CH2:3]N=[O:4]
broken O4–O5; formed O1–C3, C2–O5
barrier 152 ± 3 kJ/mol; ΔE = -213 ± 3 kJ/mol

N[C@@H]1C[S:1][C@@H:2]1[OH:3]>>NC(C[SH:1])[CH:2]=[O:3]
broken S1–C2, O3–H4; formed S1–H4
barrier 174 ± 2 kJ/mol; ΔE = -13 ± 2 kJ/mol

N[C@@H:1]1[CH2:2][S:3][C@@H:4]1O>>N[CH:1]=[CH2:2].O[CH:4]=[S:3]
broken C1–C4, C2–S3
barrier 256 ± 9 kJ/mol; ΔE = 56 ± 2 kJ/mol

O[C@@H:4]1[C@H:2]([NH2:1])C[S:3]1>>O[C@H:4]([NH2:1])[C@@H:2]1C[S:3]1
broken N1–C2, S3–C4; formed N1–C4, C2–S3
barrier 265 ± 2 kJ/mol; ΔE = -14 ± 2 kJ/mol

C1S[C@H:3]([OH:4])[C@@H:2]1[NH2:1]>>C(S[CH:3])[CH:2]=[NH:1].[OH2:4]
broken N1–H5, C2–C3, C3–O4; formed O4–H5
barrier 335 ± 2 kJ/mol; ΔE = 266 ± 2 kJ/mol

OC1=N[CH2:1][CH2:2]1>>OC(N=[CH2:1])=[CH2:2]
broken C1–C2
barrier 159 ± 1 kJ/mol; ΔE = 17 ± 2 kJ/mol

C1C[N:2]=C1[OH:1]>>C1C[NH:2]C1=[O:1]
broken O1–H3; formed N2–H3
barrier 200 ± 1 kJ/mol; ΔE = -66 ± 2 kJ/mol

O[C:1]1=[N:2][CH2:3][CH2:4]1>>O[C:1]#[N:2].[CH2:3]=[CH2:4]
broken C1–C4, N2–C3
barrier 281 ± 2 kJ/mol; ΔE = 83 ± 1 kJ/mol

C1N=[C:2]([OH:1])[CH2:3]1>>C(N=[C:2]=[O:1])[CH3:3]
broken O1–H4, C2–C3; formed C3–H4
barrier 311 ± 2 kJ/mol; ΔE = -105 ± 1 kJ/mol

OC1=[N:1]C[CH2:2]1>>OC1=[CH:2]C[NH:1]1
broken C2–H3; formed N1–H3
barrier 379 ± 1 kJ/mol; ΔE = 69 ± 1 kJ/mol

C[C:3]1=[C:4]([SiH3])P1.N/[CH:1]=C\[NH:2]O>>C[C@@H:3]1P[C@@:4]1([SiH3])[C@@H:1](N)/C=[N:2]/O
broken N2–H5; formed C1–C4, H5–C3
barrier 78 ± 3 kJ/mol; ΔE = -185 ± 3 kJ/mol

C[C:3]1=[C:4]([SiH3])P1.N/[CH:1]=C\[NH:2]O>>C[C@@H:3]1P[C@@:4]1([SiH3])[C@@H:1](N)/C=[N:2]\O
broken N2–H5; formed C1–C4, H5–C3
barrier 100 ± 3 kJ/mol; ΔE = -184 ± 3 kJ/mol

C[C:3]1=[C:4]([SiH3])P1.ON/[CH:2]=C\[NH2:1]>>C[C@:3]1([C@@H:2](C=[NH:1])NO)P[C@@H:4]1[SiH3]
broken N1–H5; formed C2–C3, H5–C4
barrier 116 ± 3 kJ/mol; ΔE = -147 ± 3 kJ/mol

CC1=C([SiH3])[PH:3]1.N/[CH:1]=[CH:2]\NO>>CC1=C([SiH3])[P:3]1[CH:2](NO)[CH2:1]N
broken P3–H4; formed C1–H4, C2–P3
barrier 156 ± 3 kJ/mol; ΔE = -103 ± 3 kJ/mol

CO[C:1](SC)([Cl:2])[CH:3]=O>>CO[C:1](SC)=[C:3]=O.[ClH:2]
broken C1–Cl2, C3–H4; formed Cl2–H4
barrier 194 ± 2 kJ/mol; ΔE = 104 ± 2 kJ/mol

CO[C:1](Cl)(C=[O:2])[S:3][CH3:4]>>CO/[C:1](Cl)=C/[OH:2].[S:3]=[CH2:4]
broken C1–S3, C4–H5; formed O2–H5
barrier 212 ± 2 kJ/mol; ΔE = 146 ± 2 kJ/mol

CS[C:3](Cl)(C=[O:4])[O:2][CH3:1]>>CS/[C:3](Cl)=C\[OH:4].[CH2:1]=[O:2]
broken C1–H5, O2–C3; formed O4–H5
barrier 254 ± 2 kJ/mol; ΔE = 70 ± 2 kJ/mol

CS[C:3](Cl)(C=[O:4])[O:2][CH3:1]>>CS/[C:3](Cl)=C/[OH:4].[CH2:1]=[O:2]
broken C1–H5, O2–C3; formed O4–H5
barrier 269 ± 2 kJ/mol; ΔE = 66 ± 2 kJ/mol

CS[C:3](C=O)([O:2][CH3:1])[Cl:4]>>CS[C:3](C=O)=[O:2].[CH3:1][Cl:4]
broken C1–O2, C3–Cl4; formed C1–Cl4
barrier 278 ± 2 kJ/mol; ΔE = -14 ± 2 kJ/mol

CS[C:2](Cl)([O:1]C)[CH:3]=O>>CS[C:2]Cl.C[OH:1].[O+]#[C-:3]
broken O1–C2, C2–C3, C3–H4; formed O1–H4
barrier 312 ± 2 kJ/mol; ΔE = 232 ± 2 kJ/mol

CCS/[N:2]=[CH:3]/N.N[SiH2:1]CF>>CCS[N:2]([SiH:1](N)CF)[CH2:3]N
broken Si1–H4; formed Si1–N2, H4–C3
barrier 125 ± 3 kJ/mol; ΔE = -147 ± 3 kJ/mol

CC[S:2]/[N:3]=C/N.N[SiH2:1]CF>>CC[SH:2].N/C=[N:3]\[SiH:1](N)CF
broken Si1–H4, S2–N3; formed Si1–N3, H4–S2
barrier 187 ± 3 kJ/mol; ΔE = -138 ± 3 kJ/mol

CCS/N=[CH:2]/[NH2:3].FC[SiH2][NH2:1]>>CCS/N=[CH:2]/[NH:1][SiH2]CF.[NH3:3]
broken N1–H4, C2–N3; formed N1–C2, H4–N3
barrier 213 ± 3 kJ/mol; ΔE = -14 ± 3 kJ/mol

CCS/[N:2]=[CH:3]/N.FC[SiH2][NH2:1]>>CCS[NH:2][CH:3](N)[NH:1][SiH2]CF
broken N1–H4; formed N1–C3, H4–N2
barrier 217 ± 3 kJ/mol; ΔE = -32 ± 3 kJ/mol

CC(ON)C(=[NH:1])[OH:2]>>CC(ON)C([NH2:1])=[O:2]
broken O2–H3; formed N1–H3
barrier 148 ± 2 kJ/mol; ΔE = -48 ± 2 kJ/mol

CC(O[NH2:1])[C:2](O)=[NH:3]>>C[C@H]1O[NH:1][C@@:2]1(O)[NH2:3]
broken N1–H4; formed N1–C2, N3–H4
barrier 271 ± 2 kJ/mol; ΔE = 50 ± 2 kJ/mol

C[CH:1](C(=N)O)[O:2][NH2:3]>>C[C:1](C(=N)O)=[O:2].[NH3:3]
broken C1–H4, O2–N3; formed N3–H4
barrier 276 ± 2 kJ/mol; ΔE = -151 ± 2 kJ/mol

CC(ON)[C:1](=[NH:2])[OH:3]>>CC(ON)[C:1]#[N:2].[OH2:3]
broken C1–O3, N2–H4; formed O3–H4
barrier 291 ± 2 kJ/mol; ΔE = 48 ± 2 kJ/mol

CC=[C:1]=C(C)/N=[CH:2]/O>>C/C=[C:1]1\C(C)=N[CH:2]1O
formed C1–C2
barrier 119 ± 2 kJ/mol; ΔE = -9 ± 2 kJ/mol

CC=C=C(C)/[N:1]=C/[OH:2]>>CC=C=C(C)[NH:1]C=[O:2]
broken O2–H3; formed N1–H3
barrier 148 ± 2 kJ/mol; ΔE = -40 ± 2 kJ/mol

CC(=C=[CH:1]C)/N=[CH:2]/O>>C/C(C#[C:1]C)=N/[CH2:2]O
broken C1–H3; formed C2–H3
barrier 197 ± 2 kJ/mol; ΔE = 30 ± 2 kJ/mol

C[CH:1]=C=[C:2](C)/[N:3]=[CH:4]/O>>C[CH2:1]C#[C:2]C.O[C:4]#[N:3]
broken C2–N3, C4–H5; formed C1–H5
barrier 257 ± 2 kJ/mol; ΔE = 87 ± 2 kJ/mol

CC(=[C:2]=[CH:1]C)/[N:3]=C/[OH:4]>>CC1=[C:2]([CH2:1]C)[N:3]1C=[O:4]
broken O4–H5; formed C1–H5, C2–N3
barrier 283 ± 2 kJ/mol; ΔE = 122 ± 2 kJ/mol

CC(/N=[CH:3]/O)=[C:2]=C[CH3:1]>>C/C(=N/[CH2:3]O)[C:2]1=C[CH2:1]1
broken C1–H4; formed C1–C2, C3–H4
barrier 286 ± 3 kJ/mol; ΔE = 128 ± 2 kJ/mol

O=C1S/[C:1]1=N/[SH:2].P[C:3]1=[N:4]C1>>O=C1S[C@:1]1(N=[S:2])[N:4]1C[C@H:3]1P
broken S2–H5; formed C1–N4, H5–C3
barrier 111 ± 3 kJ/mol; ΔE = -61 ± 9 kJ/mol

O=C1S/[C:1]1=[N:2]/S.PC1=[N:3][CH2:4]1>>O=C1S[C:1]1([NH:2]S)[N:3]1C(P)=[CH:4]1
broken C4–H5; formed C1–N3, N2–H5
barrier 153 ± 3 kJ/mol; ΔE = 25 ± 3 kJ/mol

CC/N=[C:1](\[Br:2])[CH:3]=O>>CC[N+]#[C-:1].O=[CH:3][Br:2]
broken C1–Br2, C1–C3; formed Br2–C3
barrier 148 ± 2 kJ/mol; ΔE = 86 ± 2 kJ/mol

CC/[N:1]=[C:2](\Br)[CH:3]=O>>CC[NH:1][C:2]Br.[O+]#[C-:3]
broken C2–C3, C3–H4; formed N1–H4
barrier 246 ± 2 kJ/mol; ΔE = 129 ± 2 kJ/mol

Br/C(C=[O:3])=[N:2]\C[CH3:1]>>Br/C(=C/[OH:3])[N:2]1C[CH2:1]1
broken C1–H4; formed C1–N2, O3–H4
barrier 323 ± 2 kJ/mol; ΔE = 111 ± 2 kJ/mol

C[CH2:1]/N=C(\Br)C=[O:2]>>C/[CH:1]=N/C(Br)=C/[OH:2]
broken C1–H3; formed O2–H3
barrier 365 ± 2 kJ/mol; ΔE = 11 ± 2 kJ/mol

C[CH2:1]/N=C(\Br)C=[O:2]>>C/[CH:1]=N\C(Br)=C\[OH:2]
broken C1–H3; formed O2–H3
barrier 385 ± 2 kJ/mol; ΔE = 40 ± 2 kJ/mol